Calculated reactions, lowest barriers found (gas phase, electronic energies; products apart; closed-shell steps only; from a machine-learned potential)

From O=C(CC(F)F)CC1CCC1
1. F.O=C(/C=C/F)CC1CCC1; Ea = 65.8 ± 0.8 kcal/mol; ΔE = 19.7 ± 0.8 kcal/mol
2. CCC[C@H]1CC(=O)[C@H]1C(F)F; Ea = 82.7 ± 2.2 kcal/mol; ΔE = -0.9 ± 0.8 kcal/mol
3. CCC/C=C/C(=O)CC(F)F; Ea = 83.3 ± 0.8 kcal/mol; ΔE = -6.9 ± 0.8 kcal/mol
4. CC(F)F.O=C=CC1CCC1; Ea = 88.3 ± 0.8 kcal/mol; ΔE = 25.6 ± 0.8 kcal/mol

* * *

From O=C(CC(F)F)CC(F)F
1. F.O=C(/C=C/F)CC(F)F; Ea = 63.7 ± 0.7 kcal/mol; ΔE = 19.8 ± 0.7 kcal/mol
2. F.O=C(/C=C\F)CC(F)F; Ea = 66.6 ± 0.7 kcal/mol; ΔE = 20.2 ± 0.7 kcal/mol
3. O/C(=C/C(F)F)CC(F)F; Ea = 68.8 ± 0.7 kcal/mol; ΔE = 10.8 ± 0.7 kcal/mol
4. C=C(F)F.O=CCC(F)F; Ea = 87.2 ± 0.7 kcal/mol; ΔE = 34.3 ± 0.7 kcal/mol
5. CC(F)F.O=C=CC(F)F; Ea = 91.3 ± 0.7 kcal/mol; ΔE = 26.3 ± 0.7 kcal/mol
6. C=C(CC(F)F)OC(F)F; Ea = 98.5 ± 0.7 kcal/mol; ΔE = 12.8 ± 0.7 kcal/mol
7. O=C(CC(F)F)C(F)CF; Ea = 102.9 ± 0.7 kcal/mol; ΔE = 11.0 ± 0.7 kcal/mol

* * *

From O=C(CC(F)(F)F)CP(=O)(O)O
1. O=P(O)(O)C/C(O)=C\C(F)(F)F; Ea = 37.2 ± 0.8 kcal/mol; ΔE = 8.5 ± 0.8 kcal/mol
2. O=P(O)(O)C/C(O)=C/C(F)(F)F; Ea = 37.5 ± 0.8 kcal/mol; ΔE = 9.1 ± 0.8 kcal/mol
3. O=P(O)(O)/C=C(\O)CC(F)(F)F; Ea = 46.9 ± 0.8 kcal/mol; ΔE = 1.1 ± 0.8 kcal/mol
4. C=P(O)(O)OC(=O)CC(F)(F)F; Ea = 54.2 ± 0.8 kcal/mol; ΔE = 37.8 ± 0.8 kcal/mol
5. O=C(C=P(O)(O)O)CC(F)(F)F; Ea = 61.6 ± 0.8 kcal/mol; ΔE = 34.2 ± 0.8 kcal/mol
6. F.O=C(C=C(F)F)CP(=O)(O)O; Ea = 71.5 ± 0.8 kcal/mol; ΔE = 28.2 ± 0.8 kcal/mol